Loss of bromide: 6 computed examples (electronic energies, gas phase; products in contact; closed-shell steps only; from a machine-learned potential, ±0.6 kcal/mol)

(reaction energy, barrier; kcal/mol)
CC(C)(F)N1CC1Br → CC(C)(F)[NH+]1C=C1.[Br-]: 44.4, 70.3
O=C([O-])CC(=O)Br → O=C1CC(=O)O1.[Br-]: -5.9, 6.9
C/N=C(\Br)NCOC → CNC1=[NH+]COC1.[Br-]: -18.4, 59.7
NC[C@@H]1C(Br)=C[C@H]1N → C#C[C@H]1C[NH2+][C@@H]1N.[Br-]: 10.8, 51.5
O=C([O-])CC(=O)Br → O=C=CC(=O)O.[Br-]: -7.2, 36.5
C=C(N)[C@@H]1C[C@@H](O)S[C@@H]1Br → C=C(N)C1=C[SH+]C(O)C1.[Br-]: 38.5, 75.2